Computed reactions and their energies (gas phase, electronic energies; reactants and products apart; machine-learned potential, ±0.03 eV)

reactant: CC(N)=O.O=[N+]([O-])O
product: CC(=N)O.O=[N+]([O-])O
reaction energy: +0.46 eV

reactant: CC(N)=O.O=[N+]([O-])O
product: CC(N)(O)O[N+](=O)[O-]
reaction energy: +0.14 eV

reactant: C=[N+](C)[O-].CS(=O)CC(N)=O
product: CN(O)COC(=N)CS(C)=O
reaction energy: +0.05 eV

reactant: C=[N+](C)[O-].CS(=O)CC(N)=O
product: CN(O)CO[S+](C)/C=C(\N)[O-]
reaction energy: +0.37 eV

reactant: C=[N+](C)[O-].CS(=O)CC(N)=O
product: CN(O)CC(C(N)=O)S(C)=O
reaction energy: -0.94 eV

reactant: C=[N+](C)[O-].CS(=O)CC(N)=O
product: C=NC.CS(=O)(=O)CC(N)=O
reaction energy: -1.84 eV

reactant: C=[N+](C)[O-].CS(=O)CC(N)=O
product: CN1COC(=N)CO1.CSO
reaction energy: +0.65 eV

reactant: C=[N+](C)[O-].CC(=O)NCO
product: CN1COC(C)(NCO)O1
reaction energy: -0.03 eV

reactant: C=[N+](C)[O-].CC(=O)NCO
product: CC(=O)N(CO)CN(C)O
reaction energy: -0.76 eV

reactant: C=[N+](C)[O-].CC(=O)NCO
product: C=NC.CC1(NCO)OO1
reaction energy: +2.01 eV

reactant: C=[N+](C)[O-].CC(=O)NCO
product: C=NC.CC(=O)NC[OH+][O-]
reaction energy: +2.93 eV

reactant: C=[N+](C)[O-].N#CCC(N)=O
product: CN1COC(N)(CC#N)O1
reaction energy: -0.22 eV

reactant: C=[N+](C)[O-].N#CCC(N)=O
product: CN(O)CO/C(N)=C/C#N
reaction energy: +0.24 eV

reactant: C=[N+](C)[O-].N#CCC(N)=O
product: CN(CN)OC(=O)CC#N
reaction energy: -0.44 eV

reactant: C=[N+](C)[O-].N#CCC(N)=O
product: C=[N+]([O-])CC(N)(O)CC#N
reaction energy: -0.03 eV